Lowest calculated barriers found (gas phase, no zero-point energy; reactants and products apart; closed-shell steps only; ±3 kJ/mol)

**CB(N)S.CSCC(C)C**
* C.CSCC(C)(C)B(N)S, activation energy 296 kJ/mol, reaction energy 6 kJ/mol
* CC(C)CS.CSB(C)N, activation energy 306 kJ/mol, reaction energy 7 kJ/mol

* * *

**CC(=O)C#C/C(C)=C(\N)CN**
* CC(=O)C=C=C(C)C(=N)CN, activation energy 179 kJ/mol, reaction energy 2 kJ/mol
* CC(O)=C=C=C(C)C(=N)CN, activation energy 196 kJ/mol, reaction energy 65 kJ/mol
* CC(=O)C=C=C(C)/C(N)=C/N, activation energy 286 kJ/mol, reaction energy 0 kJ/mol

* * *

**C=C(Cl)C(=S)S.O[SiH]1COC1**
* C/C(Cl)=C(/S)S[Si]1(O)COC1, activation energy 68 kJ/mol, reaction energy -193 kJ/mol
* O[Si]1(CC(Cl)=C(S)S)COC1, activation energy 91 kJ/mol, reaction energy -125 kJ/mol
* C=C(Cl)C(S)(S)O[SiH]1COC1, activation energy 170 kJ/mol, reaction energy -7 kJ/mol
* C=C(Cl)[C@@]1(S)OC[Si@H](O)CS1, activation energy 190 kJ/mol, reaction energy -159 kJ/mol
* CC(Cl)(O[SiH]1COC1)C(=S)S, activation energy 225 kJ/mol, reaction energy -70 kJ/mol
* C=C(Cl)C(=S)O[SiH]1COC1.S, activation energy 232 kJ/mol, reaction energy -1 kJ/mol
* C/C(Cl)=C(\S)SO[SiH]1COC1, activation energy 247 kJ/mol, reaction energy -4 kJ/mol
* C=C(Cl)C(S)SO[SiH]1COC1, activation energy 262 kJ/mol, reaction energy 21 kJ/mol